Easiest reactions found, calculated (electronic energies, gas phase; reactants and products apart; closed-shell steps only)

# CCC([SiH3])CON
  C=C([SiH3])CC.NO   Ea = 65.2 ± 0.5 kcal/mol; reaction energy 14.1 ± 0.5 kcal/mol

---

# C=C(C)CP(S)C(=C)Br
  C=C(Br)P=S.C=C(C)C   Ea = 15.8 ± 0.6 kcal/mol; reaction energy 19.2 ± 0.7 kcal/mol
  C=C(C)CC/C(Br)=P/S   Ea = 24.1 ± 0.6 kcal/mol; reaction energy 0.3 ± 0.6 kcal/mol  ([3,3] sigmatropic shift)
  C=C(C)CC/C(Br)=P\S   Ea = 33.6 ± 0.7 kcal/mol; reaction energy 2.4 ± 0.6 kcal/mol  ([3,3] sigmatropic shift)
  C=C1CP(S)C(C)(Br)C1   Ea = 50.2 ± 0.6 kcal/mol; reaction energy -20.1 ± 0.6 kcal/mol
  C=C(C)CP1SC1(C)Br   Ea = 53.8 ± 2.1 kcal/mol; reaction energy -4.5 ± 0.6 kcal/mol
  C=C(C)CP=S.C=CBr   Ea = 60.8 ± 0.6 kcal/mol; reaction energy 22.2 ± 0.6 kcal/mol
  Br.C#CP(S)CC(=C)C   Ea = 68.1 ± 0.6 kcal/mol; reaction energy 31.6 ± 0.7 kcal/mol  (loss of hydrogen bromide)

---

# C#[N+][O-].C/N=C\F
  O/N=C\F.[C-]#[N+]C   Ea = 42.3 ± 0.6 kcal/mol; reaction energy -6.3 ± 0.5 kcal/mol
  O/N=C\C/N=C\F   Ea = 47.9 ± 0.5 kcal/mol; reaction energy -33.2 ± 0.5 kcal/mol  (addition)
  C/N=C\O/N=C\F   Ea = 49.0 ± 0.5 kcal/mol; reaction energy -25.2 ± 0.5 kcal/mol
  C#N.CO/N=C\F   Ea = 72.7 ± 0.6 kcal/mol; reaction energy -13.4 ± 0.5 kcal/mol

---

# C=C/C=C\OC.C=NC
  COC1C=CCCN1C   Ea = 30.6 ± 0.7 kcal/mol; reaction energy -35.1 ± 0.6 kcal/mol  ([4+2] cycloaddition)
  C/C=C\C(/C=N\C)OC   Ea = 43.9 ± 0.6 kcal/mol; reaction energy -19.3 ± 0.6 kcal/mol  (addition)

---

# C=C1C(O)OC1(O)O
  C=C(C(=O)O)C(O)O   Ea = 29.5 ± 0.3 kcal/mol; reaction energy -28.0 ± 0.3 kcal/mol
  C=C(C=O)C(=O)O.O   Ea = 32.5 ± 0.3 kcal/mol; reaction energy -19.0 ± 0.3 kcal/mol  (loss of water)
  C=C1C(=O)OC1O.O   Ea = 41.6 ± 0.3 kcal/mol; reaction energy -1.7 ± 0.3 kcal/mol  (loss of water)
  C=C(C=O)C(O)(O)O   Ea = 45.1 ± 0.4 kcal/mol; reaction energy -17.1 ± 0.3 kcal/mol

---

# C#C/C=N/C.CNC
  C[N-]C=C=C[NH+](C)C   Ea = 18.4 ± 0.6 kcal/mol; reaction energy 14.5 ± 0.6 kcal/mol  (addition)

---

# C/C(N)=C/C(C)(C)C(C)(C)N
  C=C(C)C(C)(C)/C=C(/C)N.N   Ea = 70.8 ± 0.8 kcal/mol; reaction energy 14.2 ± 0.8 kcal/mol  (loss of ammonia)

---

# C/C=C(/O)PC
  CCC(=O)PC   Ea = 57.3 ± 0.4 kcal/mol; reaction energy -11.7 ± 0.4 kcal/mol  ([1,3] hydrogen shift)
  CC/C(O)=P/C   Ea = 60.0 ± 0.4 kcal/mol; reaction energy -4.7 ± 0.4 kcal/mol
  CC=C=PC.O   Ea = 63.5 ± 0.4 kcal/mol; reaction energy 20.5 ± 0.4 kcal/mol  (loss of water)
  C.C=CC(O)=P   Ea = 73.9 ± 2.0 kcal/mol; reaction energy 17.2 ± 0.4 kcal/mol  (loss of methane)
  CC#CPC.O   Ea = 78.1 ± 0.4 kcal/mol; reaction energy 20.6 ± 0.4 kcal/mol  (loss of water)

---

# C[C@]12O[C@H]1CC=C2Cl
  C=C/C(Cl)=C(/C)C=O   Ea = 42.4 ± 2.1 kcal/mol; reaction energy -6.3 ± 0.6 kcal/mol
  CC1=C(Cl)[C@@H]2C[C@@H]2O1   Ea = 51.5 ± 2.1 kcal/mol; reaction energy 3.2 ± 0.6 kcal/mol  ([1,3] shift of a group)
  C=C1C(Cl)=CCC1O   Ea = 55.2 ± 0.6 kcal/mol; reaction energy -11.4 ± 0.6 kcal/mol
  CC1=C(Cl)C=CC1O   Ea = 56.5 ± 2.1 kcal/mol; reaction energy -10.9 ± 0.6 kcal/mol
  CC1(O)C=CC=C1Cl   Ea = 65.0 ± 0.6 kcal/mol; reaction energy -10.3 ± 0.6 kcal/mol
  CC1=C(Cl)C=CCO1   Ea = 67.6 ± 0.6 kcal/mol; reaction energy -8.3 ± 0.6 kcal/mol

---

# C/N=C/C(C)=O.CC(=O)O
  CNC(OC(C)=O)C(C)=O   Ea = 21.4 ± 0.7 kcal/mol; reaction energy -11.4 ± 0.7 kcal/mol  (addition)
  C=NC(C(C)=O)C(C)(O)O   Ea = 43.5 ± 0.7 kcal/mol; reaction energy 2.7 ± 0.7 kcal/mol  (addition)
  C=N[C@H](O[C@@H](C)O)C(C)=O   Ea = 55.4 ± 0.7 kcal/mol; reaction energy 14.0 ± 0.7 kcal/mol  (addition)

---

# C=C(Cl)C(C)/C(C)=C\C
  C[C@H]1C[C@]2(Cl)[C@@H](C)[C@]12C   Ea = 61.9 ± 2.1 kcal/mol; reaction energy 8.4 ± 0.6 kcal/mol
  C=C1[C@H](C)[C@@H](Cl)C[C@H]1C   Ea = 69.5 ± 2.1 kcal/mol; reaction energy -18.3 ± 0.6 kcal/mol
  C/C=C(C)\C(C)=C/CCl   Ea = 75.0 ± 0.6 kcal/mol; reaction energy -3.1 ± 0.6 kcal/mol

---

# C#[N+][O-].C=NCC(=O)OC
  COC(=O)CN1C=NOC1   Ea = 11.7 ± 0.7 kcal/mol; reaction energy -41.8 ± 0.7 kcal/mol  ([3+2] cycloaddition)
  C=NCC(=O)O/N=C\OC   Ea = 40.2 ± 0.7 kcal/mol; reaction energy -21.1 ± 0.7 kcal/mol